Easiest reactions found, calculated (gas phase, electronic energies; closed-shell steps only; ±0.03 eV)

Start: C=C1CNCCCN1CC

| product | reaction energy (eV) | barrier (eV) | kind |
|---|---|---|---|
| C=C(C)N(CC)CCC=N | 0.29 | 2.68 |  |
| CCN1CCCN2CC12C | 0.54 | 2.91 |  |
| [CH-]=C1CNCCC[NH+]1CC | 2.75 | 3.06 | [1,3] hydrogen shift |